Loss of isocyanic acid, calculated (gas phase, no zero-point energy; closed-shell steps only; machine-learned potential, ±3 kJ/mol)

(barrier; kJ/mol)
N=C(Cl)C(O)N=C=O → N=C(Cl)C=O.N=C=O: 237
CCC(C)(CN)N=C=O → C/C=C(\C)CN.N=C=O: 249
CCC(C)(CN)N=C=O → CC/C(C)=C/N.N=C=O: 252
CCC(C)(CN)N=C=O → C=C(CC)CN.N=C=O: 256
CCO[C@@](C)(N=C=O)[C@@H](O)F → CCO/C(C)=C(\O)F.N=C=O: 269
NCC(Cl)C(N)=O → N=C=O.NCCCl: 371